Computed reactions and their energies (electronic energies, gas phase; relative to separate molecules; ±3 kJ/mol)

reactant: CP(C)[CH:1]=[C:2]=O.c1c[nH:3][cH:4]c1
product: CP(C)[CH2:1][C:2](=O)[CH:4]1C=CC=[N:3]1
bonds: broken N3–H5; formed C1–H5, C2–C4
reaction energy: -39 kJ/mol

reactant: CP(C)C=[C:1]=[O:2].c1cc[nH:3]c1
product: CP(C)/C=[C:1](\[OH:2])[n:3]1cccc1
bonds: broken N3–H4; formed C1–N3, O2–H4
reaction energy: -64 kJ/mol

reactant: CP(C)[CH:1]=[C:2]=O.c1c[cH:3]c[nH]1
product: CP(C)[CH2:1][C:2](=O)[c:3]1cc[nH]c1
bonds: broken C3–H4; formed C1–H4, C2–C3
reaction energy: -114 kJ/mol

reactant: CP(C=C=O)[CH3:1].c1c[cH:3][nH][cH:2]1
product: CP(C=C=O)[CH2:1][CH:3]1C=C[CH2:2]N1
bonds: broken C1–H4; formed C1–C3, H4–C2
reaction energy: 26 kJ/mol

reactant: CP(C=C=O)[CH3:1].c1c[cH:2][cH:3][nH]1
product: CP(C=C=O)[CH2:1][CH:3]1NC=C[CH2:2]1
bonds: broken C1–H4; formed C1–C3, H4–C2
reaction energy: 9 kJ/mol